Computed reactant, transition state and product (gas phase, no zero-point energy; ±0.02 eV)

C=C(CN)N=C1CC1 → NCC1=NC2(CC2)C1 (ring closure (ring of 4))

Reactant (Å):
C 0.5 -1.4 -1.4
C 1.0 -0.6 -0.5
C 2.0 -0.9 0.5
N 1.7 -0.6 1.9
N 0.5 0.8 -0.5
C -0.7 1.0 -0.3
C -1.7 2.1 -0.2
C -2.1 0.6 -0.1
H 0.9 -2.4 -1.4
H -0.3 -1.2 -2.1
H 2.9 -0.2 0.2
H 2.3 -1.9 0.3
H 1.5 0.3 2.0
H 0.9 -1.1 2.1
H -2.0 2.6 -1.1
H -1.7 2.7 0.7
H -2.3 0.2 0.9
H -2.6 0.1 -0.9

Transition state (Å), 1.57 eV above it:
C 0.4 -0.7 -1.4
C 1.0 -0.3 -0.2
C 2.1 -0.9 0.6
N 2.1 -0.8 2.0
N 0.4 0.9 0.2
C -0.8 0.8 -0.4
C -1.9 1.7 -0.6
C -2.1 0.3 -0.0
H 0.4 -1.8 -1.7
H 0.3 -0.0 -2.2
H 3.0 -0.5 0.2
H 2.1 -2.0 0.3
H 2.0 0.2 2.2
H 1.2 -1.2 2.4
H -2.3 1.8 -1.6
H -2.0 2.5 0.0
H -2.3 0.2 1.0
H -2.7 -0.4 -0.6

Product (Å), at -0.37 eV:
C 0.0 -0.5 -1.2
C 0.9 -0.3 0.1
C 2.2 -0.7 0.5
N 2.6 -0.4 1.8
N 0.0 0.4 0.8
C -1.0 0.3 -0.3
C -1.8 1.4 -0.7
C -2.4 0.2 -0.1
H -0.3 -1.5 -1.4
H 0.4 -0.0 -2.1
H 2.9 -0.3 -0.2
H 2.3 -1.8 0.4
H 2.5 0.6 1.9
H 2.0 -0.8 2.5
H -2.0 1.6 -1.8
H -1.8 2.3 -0.1
H -2.8 0.2 0.9
H -3.0 -0.5 -0.8

Bond lengths, start to saddle to product (Å; atoms in order): C1–C6 2.94, 2.15, 1.53


CN1NCC=NC1O → CNNC/C=N\C=O

Reactant (Å):
C -0.5 2.0 0.3
N -0.1 0.7 -0.2
N -1.2 -0.2 -0.3
C -0.8 -1.3 -1.0
C 0.5 -1.8 -0.6
N 1.3 -1.2 0.2
C 0.9 0.1 0.7
O 2.0 0.9 0.9
H -1.0 1.9 1.3
H -1.2 2.4 -0.4
H 0.3 2.7 0.4
H -1.5 -0.4 0.7
H -0.8 -1.1 -2.0
H -1.6 -2.1 -0.8
H 0.9 -2.8 -1.0
H 0.5 -0.0 1.7
H 2.6 0.6 0.2

Transition state (Å), 1.76 eV above it:
C -0.7 1.8 0.7
N -0.1 0.7 -0.0
N -1.1 -0.1 -0.6
C -0.4 -1.2 -1.2
C 0.5 -1.9 -0.2
N 1.2 -1.4 0.7
C 1.2 0.1 0.8
O 2.1 0.7 -0.0
H -1.3 1.5 1.5
H -1.3 2.4 0.0
H 0.1 2.5 1.1
H -1.6 -0.5 0.2
H 0.2 -0.9 -2.0
H -1.1 -1.9 -1.6
H 0.6 -3.0 -0.3
H 1.1 0.4 1.8
H 0.9 1.0 -0.6

Product (Å), at 0.46 eV:
C -1.4 1.3 0.9
N -0.6 1.3 -0.3
N -0.9 0.2 -1.2
C 0.2 -0.8 -1.1
C 0.3 -1.4 0.2
N 1.3 -1.2 1.0
C 2.5 -0.6 0.6
O 3.3 -1.0 -0.2
H -1.0 0.5 1.6
H -2.5 1.1 0.7
H -1.3 2.2 1.5
H -1.8 -0.2 -1.0
H 1.1 -0.3 -1.5
H -0.1 -1.6 -1.9
H -0.5 -1.9 0.6
H 2.6 0.4 1.2
H -0.9 2.2 -0.8

Changing bonds at start, saddle and product (Å; atoms numbered as listed): N2–C7 1.46, 1.58, 3.75; O8–H17 0.96, 1.37, 5.26; N2–H17 2.76, 1.21, 1.01